Loss of chloride: 6 computed examples (gas phase, no zero-point energy; relative to separate molecules; products in contact; closed-shell steps only)

barrier, reaction energy in kcal/mol
CCC(O)/N=C/CCl → C=C/[NH+]=C(/O)CC.[Cl-]: 65.7 ± 0.6, -14.2 ± 0.6
N=CC(=S)C(=S)Cl → S=C1C=[NH+]C1=S.[Cl-]: 46.4 ± 0.5, 43.4 ± 0.5
C=C=C=C(Br)ONCl → C=C(C#CBr)[NH+]=O.[Cl-]: 29.7 ± 0.6, 1.9 ± 0.6
COC(=O)OCC(C)(C)C.Cl → CC(C)(C)COC#[O+].CO.[Cl-]: 93.9 ± 2.2, 89.8 ± 2.1
CC1(OCl)COC1 → C=[O+]CC(C)=O.[Cl-]: 37.2 ± 2.1, 23.8 ± 2.1
CSN1CC(Cl)=CN[SiH]1C → CSN1C=CC=[NH+][SiH]1C.[Cl-]: 81.2 ± 0.7, -3.6 ± 0.7